Computed reactions and their energies (gas phase, electronic energies; products apart; from a machine-learned potential, ±2 kJ/mol)

Start: CSP(C)/C(C)=C/F
→ C/P=C(/C)CF.C=S: reaction energy +192 kJ/mol
→ C/P=C(\C)CF.C=S: reaction energy +187 kJ/mol